Calculated reactions, lowest barriers found (gas phase, electronic energies; products apart; ±0.6 kcal/mol)

CCCC(=O)/N=C/N
→ CCCC(=O)NC=N: ΔE -2.9 kcal/mol; Ea = 43.6 kcal/mol
→ C=CC.NCN=C=O: ΔE 28.1 kcal/mol; Ea = 63.0 kcal/mol
→ CC/C=C(\[O-])NC=[NH2+]: ΔE 26.4 kcal/mol; Ea = 64.2 kcal/mol
→ CC/C=C(O)/N=C/N: ΔE 17.2 kcal/mol; Ea = 72.7 kcal/mol
→ CCC1O/C1=N/CN: ΔE 47.8 kcal/mol; Ea = 81.3 kcal/mol
→ NC1CCCC(O)=N1: ΔE -1.7 kcal/mol; Ea = 82.2 kcal/mol